Calculated relative energies of isomers, kJ/mol (gas phase, no zero-point energy; best shapes found; from a machine-learned potential, ±3 kJ/mol)

| isomer | energy |
|---|---|
| O=C1CSC[C@H](F)[C@@H]1Cl | 0 |
| FC1CSC/C(=C\Cl)O1 | 71 |
| O=C(CCl)CS/C=C/F | 99 |
| O=CCSC/C(F)=C\Cl | 110 |
| C=C(CCl)OC(F)C=S | 155 |
| OC(F)CSC=C=CCl | 166 |